Lowest calculated barriers found (gas phase, no zero-point energy; ±0.3 kcal/mol)

{"reactant": "CC1(CO)C=C1[C]O", "reactions_kcal_mol": [{"product": "CC(C=C=C=O)CO", "reaction_energy": -64.7, "barrier": 32.1}, {"product": "CC1(CO)CC1=C=O", "reaction_energy": -66.0, "barrier": 36.9, "type": "[1,4] hydrogen shift"}]}